Computed reactions and their energies (gas phase, electronic energies; products apart; ±1.8 kJ/mol)

reaction, reaction energy (kJ/mol)
CC(=O)O/C=C(/C)CC(=O)O>>C=C(C)COC(C)=O.O=C=O,-15
CC(=O)O/C=C(/C)CC(=O)O>>C=C=O.CC(C=O)CC(=O)O,124
CC(=O)O/C=C(/C)CC(=O)O>>C/C(C=O)=C/C(=O)O.CC=O,124
CC(=O)O/C=C(/C)CC(=O)O>>C/C(=C/O)CC(=O)O.C=C=O,154
CC(=O)O/C=C(/C)CC(=O)O>>C=C(O)O/C=C(/C)CC(=O)O,107